Calculated reactions (gas phase, electronic energies; reactants and products apart)

reactant: CC1[CH:1]=[C:2]1OO.Cc1n[n:3]o[c:4]1N
product: CC1=N[N:3]2O[C@@:4]1(N)[C@:2]1(OO)[C@@H](C)[C@@H:1]12
bonds: formed C1–N3, C2–C4
reaction energy: -72 ± 4 kJ/mol
barrier: 81 ± 4 kJ/mol

* * *

reactant: SC[C@@:3]1(C=[O:4])CC[C@@H:2]1[CH3:1]
product: SC/[C:3](=C/[OH:4])CC[CH:2]=[CH2:1]
bonds: broken C1–H5, C2–C3; formed O4–H5
reaction energy: 30 ± 3 kJ/mol
barrier: 185 ± 3 kJ/mol

reactant: C[C@H]1[CH2:1][CH2:2][C@:3]1(C=[O:4])CS
product: CC([CH:1]=[CH2:2])/[C:3](=C\[OH:4])CS
bonds: broken C1–H5, C2–C3; formed O4–H5
reaction energy: 37 ± 3 kJ/mol
barrier: 268 ± 9 kJ/mol

reactant: C[C@H:1]1[CH2:2]C[C@:3]1(C=[O:4])CS
product: C/[CH:1]=[CH:2]/C/[C:3](=C\[OH:4])CS
bonds: broken C1–C3, C2–H5; formed O4–H5
reaction energy: 20 ± 3 kJ/mol
barrier: 295 ± 9 kJ/mol

reactant: C[C@H:1]1[CH2:2][CH2:3][C@:4]1(C=O)CS
product: C[CH:1]=[CH2:2].O=C[C:4](CS)=[CH2:3]
bonds: broken C1–C4, C2–C3
reaction energy: 82 ± 3 kJ/mol
barrier: 328 ± 9 kJ/mol